Calculated barriers (gas phase, no zero-point energy; relative to separate molecules; closed-shell steps only; machine-learned potential)

reactant: CC[NH+]1[BH-]2[SiH2]CC(C)C21
product: CCB[SiH2]CC(C)C=N
barrier: 255 ± 3 kJ/mol

reactant: CC[NH+]1[BH-]2[SiH2]CC(C)C21
product: C=CC[SiH2][BH-]1C[NH+]1CC
barrier: 462 ± 3 kJ/mol


reactant: C=[O+][O-].O=C1C=CC(=O)O1
product: O=C1C=CC2(OCOO2)O1
barrier: -23 ± 2 kJ/mol

reactant: C=[O+][O-].O=C1C=CC(=O)O1
product: O=C1OC(=O)[C@@H]2COO[C@H]12
barrier: -12 ± 2 kJ/mol

reactant: C=[O+][O-].O=C1C=CC(=O)O1
product: O=C1/C=C\C(=O)OOCO1
barrier: 46 ± 2 kJ/mol


reactant: O=C1C=C(B(O)O)C(=O)O1.c1ccncc1
product: O=C1OC(=O)[C@@]2(B(O)O)[C@@H]3C=C[C@@H](C=N3)[C@@H]12
barrier: 94 ± 5 kJ/mol


reactant: CC1=NC(C)OCO1
product: C/C=N/C(C)=O.C=O
barrier: 141 ± 2 kJ/mol

reactant: CC1=NC(C)OCO1
product: C=C1NC(C)OCO1
barrier: 291 ± 2 kJ/mol


reactant: C=C(Cl)NO.OCC1=NOO1
product: N=C(Cl)CN1OOC1(O)CO
barrier: 187 ± 3 kJ/mol


reactant: C=P.O=C1C=C(S)C(=O)O1
product: CPC1C(=O)OC(=O)C1=S
barrier: 57 ± 3 kJ/mol

reactant: C=P.O=C1C=C(S)C(=O)O1
product: O=C1OC(=O)C(CP)C1=S
barrier: 75 ± 3 kJ/mol

reactant: C=P.O=C1C=C(S)C(=O)O1
product: O=C1OC2=CC1(S)CPO2
barrier: 179 ± 3 kJ/mol

reactant: C=P.O=C1C=C(S)C(=O)O1
product: O=C1OC2=CC1(S)PCO2
barrier: 203 ± 3 kJ/mol


reactant: C/C=C(/N)CC(=O)C=C=O
product: CC1C(=[NH2+])CC(=O)C=C1[O-]
barrier: 27 ± 3 kJ/mol

reactant: C/C=C(/N)CC(=O)C=C=O
product: C[C@@H]1C(=N)C[C@]1(O)C=C=O
barrier: 224 ± 3 kJ/mol

reactant: C/C=C(/N)CC(=O)C=C=O
product: C/C=C1\CC(O)(C=C=O)N1
barrier: 243 ± 3 kJ/mol

reactant: C/C=C(/N)CC(=O)C=C=O
product: CCC(=N)CC(=O)C=C=O
barrier: 277 ± 3 kJ/mol

reactant: C/C=C(/N)CC(=O)C=C=O
product: C[C@@H]1O[C@H](C=C=O)CC1=N
barrier: 366 ± 3 kJ/mol


reactant: S=C=C1OCCCOC1=S
product: S=C[C@@]12O[C@@H]1CCOC2=S
barrier: 240 ± 3 kJ/mol

reactant: S=C=C1OCCCOC1=S
product: C=CCOC(=C=S)C(=O)S
barrier: 245 ± 3 kJ/mol

reactant: S=C=C1OCCCOC1=S
product: O=CCCOC(=S)C#CS
barrier: 253 ± 3 kJ/mol

reactant: S=C=C1OCCCOC1=S
product: C=CCOC(=C=S)C(O)=S
barrier: 285 ± 3 kJ/mol

reactant: S=C=C1OCCCOC1=S
product: O=CCCOC(S)=C=C=S
barrier: 296 ± 3 kJ/mol

reactant: S=C=C1OCCCOC1=S
product: C=CCOC(=S)C(O)=C=S
barrier: 301 ± 3 kJ/mol

reactant: S=C=C1OCCCOC1=S
product: O=CCCOC(=C=S)C=S
barrier: 306 ± 3 kJ/mol

reactant: S=C=C1OCCCOC1=S
product: S=C=C1OCCC=[O+]C1[S-]
barrier: 321 ± 9 kJ/mol


reactant: C/C=N/N(CNC)C(N)=O
product: C/C=N/N=C(\N)O.C=NC
barrier: 144 ± 3 kJ/mol

reactant: C/C=N/N(CNC)C(N)=O
product: C/C=N/N(CNC)C(=N)O
barrier: 205 ± 3 kJ/mol

reactant: C/C=N/N(CNC)C(N)=O
product: CC#N.CNC/N=C(\N)O
barrier: 215 ± 3 kJ/mol

reactant: C/C=N/N(CNC)C(N)=O
product: C=CNN(CNC)C(N)=O
barrier: 291 ± 3 kJ/mol

reactant: C/C=N/N(CNC)C(N)=O
product: C/C=N/NC(N)=O.C=NC
barrier: 305 ± 3 kJ/mol


reactant: CN1[S+]2/C(=C(\[O-])Cl)C12F
product: C/N=C(\F)C(=S)C(=O)Cl
barrier: 102 ± 9 kJ/mol

reactant: CN1[S+]2/C(=C(\[O-])Cl)C12F
product: C/N=C(\F)[C-]1[S+]2OC12Cl
barrier: 123 ± 3 kJ/mol

reactant: CN1[S+]2/C(=C(\[O-])Cl)C12F
product: C=[NH+]/C(F)=C(\[S-])C(=O)Cl
barrier: 319 ± 3 kJ/mol


reactant: NC1=CC(=O)OC1=O.O=[O+][O-]
product: N[C@@]12OOO[C@@H]1C(=O)OC2=O
barrier: 26 ± 3 kJ/mol


reactant: CC/C(C)=C/O/C(=C\Cl)CN
product: C=C(CC)[C@@H]1O[C@]1(CN)CCl
barrier: 210 ± 3 kJ/mol

reactant: CC/C(C)=C/O/C(=C\Cl)CN
product: CCC(C)(C=O)/C(=C\Cl)CN
barrier: 273 ± 9 kJ/mol

reactant: CC/C(C)=C/O/C(=C\Cl)CN
product: CC/C(C)=C/OC1(CCl)CN1
barrier: 306 ± 3 kJ/mol

reactant: CC/C(C)=C/O/C(=C\Cl)CN
product: CC[C@@]1(C)C=[O+][C-](CN)[C@@H]1Cl
barrier: 314 ± 3 kJ/mol

reactant: CC/C(C)=C/O/C(=C\Cl)CN
product: CCC1(C)C=[O+]C(CN)=C1.[Cl-]
barrier: 361 ± 4 kJ/mol